Loss of formaldehyde, calculated (gas phase, no zero-point energy; products apart, ions in contact; closed-shell steps only)

(reaction energy, barrier; kcal/mol)
CCC(O)C(=C=C(C)N)OC | C=O.CC[C@H](O)C#C[C@H](C)N | +21 ± 1 | 52 ± 1
CON1C=CN=CC1 | C1=NCC=NC1.C=O | -23 ± 1 | 29 ± 1
CN=C=C(CO)C(C)O | C=O.CNC#CC(C)O | +36 ± 1 | 48 ± 1
COCC(F)(OC)P(C)O | C=O.COC(C)(F)P(C)O | +6 ± 1 | 88 ± 2
CC(C)(O)C(C)(C)CCO | C=O.CC(C)(C)C(C)(C)O | +19 ± 1 | 95 ± 1
COC(C)=C=C(N)CO | C=O.COC(C)=C=CN | +21 ± 1 | 108 ± 1
C#CCC(C=S)OC | C#CC/C=C/S.C=O | +10 ± 1 | 42 ± 1
COC(=C=S)C(N)O | C=O.NC(O)C#CS | +23 ± 1 | 55 ± 1
C/C=C/C(N)(C=O)C(C)(C)[SiH3] | C/C=C/C(=N)C(C)(C)[SiH3].C=O | +20 ± 1 | 89 ± 1
COC/[O+]=C(/C)CC(=O)O | C=O.COC(=[OH+])CC(C)=O | +9 ± 1 | 59 ± 1
COc1ccc(CO[O+](C)CO)cc1 | C=O.CO[OH+]Cc1ccc(OC)cc1 | +2 ± 1 | 13 ± 1
OCCC1CCN=N1 | C=O.CC1CCN=N1 | +20 ± 1 | 97 ± 1
C=C(Cl)/C(OC)=C(/C)F | C=O.CC(F)=C=C(C)Cl | +21 ± 1 | 60 ± 1
COC[O+](C[SiH3])COC | C=O.C[O+](C)COC[SiH3] | +12 ± 1 | 63 ± 1